Calculated barriers (electronic energies, gas phase; closed-shell steps only; from a machine-learned potential)

**CN(P)C(=O)C(O)C=S**

| product | barrier (kJ/mol) |
|---|---|
| CN(P)[C@]1(O)O[C@H]1C=S | 198 ± 3 |
| CN1C(=O)C2(O)CS[PH2]12 | 200 ± 3 |
| CN1P[C@]1(O)[C@@H](O)C=S | 228 ± 3 |
| CNP.O=CC=S.[C-]#[O+] | 245 ± 3 |
| CNP.O=C1OC1C=S | 258 ± 3 |
| CN(P)C1=C(O)C(S)O1 | 299 ± 3 |
| C[N+]1=[PH2]OC(C[S-])C1=O | 305 ± 9 |
| CN=P.O=CC(O)C=S | 335 ± 3 |
| CN(P)C(=O)C=C=S.O | 340 ± 3 |


**COCC(C)(C)[SiH2]O**

| product | barrier (kJ/mol) |
|---|---|
| COCC(C)C.O=[SiH2] | 311 ± 2 |
| CO[SiH2]C(C)(C)CO | 355 ± 2 |
| C=C(C)[SiH2]O.COC | 356 ± 9 |
| C=O.CC(C)(C)[SiH2]O | 365 ± 2 |


**C/C=C1/C=NCO1**

| product | barrier (kJ/mol) |
|---|---|
| C=N[C@H]1C(=O)[C@H]1C | 205 ± 2 |
| CCc1cnco1 | 314 ± 2 |
| C/C=C1/[C]NCO1 | 333 ± 2 |
| [C-]#[N+]CO/C=C\C | 374 ± 2 |


**C=CC1=C(C)OC=CS1**

| product | barrier (kJ/mol) |
|---|---|
| C=C1OC=CS/C1=C/C | 168 ± 3 |
| C#C.C=CC(=S)C(C)=O | 261 ± 3 |
| C=CC#CC.O=CC=S | 270 ± 3 |
| C=CC(=S)C1(C)C=CO1 | 352 ± 9 |
| C=C=C1SC[C@H]2O[C@@]12C | 384 ± 3 |